Isomers by computed energy, kcal/mol (gas phase, no zero-point energy; best shapes found; machine-learned potential, ±0.7 kcal/mol)

isomer,energy
N#C[C@]1(N)C[C@@H]2NC[C@H]1N2,0.0
N#C[C@]1(N)CC=N[C@@H]1CN,0.3
C/C=N\C(CN)C(=N)C#N,17.1
N#C[C@]1(N)C[C]N[C@@H]1CN,35.3
N#CC1(N)CC=N[C-]1C[NH3+],52.0

isomer,energy
CCC[Si](C)(C)O,0.0
CC[Si](C)(O)CC,3.0
CC[Si](C)(C)CO,41.5